Substituent effects on [R]COC(=O)OC, computed (gas phase, electronic energies; closed-shell steps only; lowest routes found; ±0.5 kcal/mol)

R = ethyl: CCCOC(=O)OC → CC[C@@H]1O[C@]1(O)OC

R,barrier / kcal/mol,reaction energy / kcal/mol
dihydroxyboryl,81,34
chloro,85,37
H,89,38
tert-butyl,90,37
ethyl,90,35